Computed reactions, easiest found (electronic energies, gas phase; products apart; closed-shell steps only; from a machine-learned potential, ±0.5 kcal/mol)

product, barrier, reaction energy (kcal/mol)

Start: CC(O/C=C/O)N(C)S
C=CN(C)S.O=CCO	43	6

Start: CC1=C(C(C)O)OC1
C=C(C)C(=O)C(C)O	29	-29
C=CC1=C(C)CO1.O	74	12
C=O.CC#CC(C)O	76	21
C/C=C1/OC=C1C.O	80	14

Start: CC1=CC[C@@](C)(O)[C@H]1C
C/C=C(\C)CCC(C)=O	65	6
CC1=CC=C(C)C1C.O	67	11
C=C1CC=C(C)C1C.O	69	16
C[C@@H]1[C@@]2(C)CC[C@]1(C)O2	79	14
C/C=C(/C)C(C)C(C)=O	82	5
C.CC1=CC(C)(O)C=C1	83	22
C=C[C@H](C)[C@H](C)C(=C)O	92	21